Calculated relative energies of isomers, kJ/mol (electronic energies, gas phase; best shapes found; ±3 kJ/mol)

C=C(C(=O)CCl)N(C)C < C=[N+](C)/C(C)=C(\[O-])CCl < CC(/C([O-])=C\Cl)=[N+](C)C < CN(C)[C@@]12C[C@]1(CCl)O2
0, 58, 86, 221

CCC(C)(S)COP=O < CCC1(S)COP(O)C1 < CCC(=S)COP(C)O < CCC(S)(CO)CP=O < CCC(S)(C=O)CPO < CCC(S)(/C=P/O)CO
0, 8, 69, 117, 127, 156

C/C=N\C(=N)Br < C/C=C(\Br)N=N < CC1N=C1NBr < CC(Br)C1=NN1 < C[C@@H]1N2N[C@@]12Br < CC1N=[NH+][C-]1Br < C[C-]1N2[NH2+]C12Br
0, 111, 185, 191, 237, 246, 492

C=C(C=S)C(C)=N < C=C1C(C)=NC1S < C=C=C(C)/N=C\S ≈ CC1=N[C@@H]2S[C@]12C < C=C=C(C)/N=C/S
0, 47, 82, 82, 83

C/C(=C/C=C\N)C(C)(F)Cl < C=C(C/C=C/N)C(C)(F)Cl < C[C@@](F)(Cl)[C@]1(C)C[C@@H]1C=N ≈ CC(F)(Cl)C(C)(C)C=C=N < C[C@@](F)(Cl)[C@]1(C)C/C1=C\N
0, 18, 23, 23, 70

Cl/C=N\C1=COC1 < C#[N+]/C(=C/[O-])CCl < Cl[C@@H]1N=C2CO[C@@H]21
0, 11, 174

CC(C)=NC(C)=C(C)C < CC1=NC(C)(C)C1(C)C ≈ C=C(C)/N=C(/C)C(C)C < C=C(C)NC(C)=C(C)C
0, 11, 11, 24

CN1COC(C)(C=O)CN[SiH2]1 < C/C(CN)=C(\O)[SiH2]N(C)C=O < C/C(CN)=C(/O)[SiH2]N(C)C=O < CN1CO[SiH2]C(=O)C1(C)CN < CN1COC(C)(CN)C(=O)[SiH2]1
0, 24, 26, 37, 88

CN/C(C#N)=C(/O)C(=O)Cl < C/N=C(C#N)/C(O)=C(\O)Cl < CNC(=C=N)C(=O)C(=O)Cl
0, 52, 93

CPC(N)(SS)C(C)=O < CP[C@@]1(N)SS[C@@]1(C)O < CPC(=[NH2+])C(C)(O)S[S-] < CPC1(N)S(=S)C1(C)O
0, 33, 38, 59